Loss of carbon dioxide: 6 computed examples (gas phase, electronic energies; products apart; closed-shell steps only; ±0.6 kcal/mol)

(reaction energy, barrier; kcal/mol)
C[C@H]1N=C(C(=O)O)[C@@H]1C>>C[C@H]1C=N[C@@H]1C.O=C=O  -4  76
C=C(S)C(F)C(=O)O>>C=C(S)CF.O=C=O  -8  78
COC(C)(C=O)C(=O)O>>CO/C(C)=C/O.O=C=O  -1  29
C[C@H]1N=C(C(=O)O)[C@@H]1C>>O=C=O.[C-]#[N+]C(C)CC  -13  68
CC[C@](N)(C(=O)O)[C@H](C)S>>CC[C@@H](N)[C@H](C)S.O=C=O  -3  87
C=C(S)C(F)C(=O)O>>C/C(S)=C\F.O=C=O  -9  41